Computed reactions, easiest found (gas phase, electronic energies; ±0.7 kcal/mol)

**CCCC/C(O)=N\CCC**

| product | barrier (kcal/mol) | reaction energy (kcal/mol) |
|---|---|---|
| CCCCC(=O)NCCC | 36.4 | -14.0 |